Computed barriers and reaction energies (electronic energies, gas phase; closed-shell steps only)

CO[C@@H]1C[C:1](O)([OH:2])[C@@H:3](C)[B:4]1C → COC(C/[C:1](O)=[CH:3]/C)[B:4](C)[OH:2] (rearrangement): broken C1-O2, C3-B4; formed O2-B4; barrier 14 ± 1 kcal/mol; reaction energy -26 ± 1 kcal/mol

C[C@@H]1C(O)(O)C[C@@H:3]([O:2][CH3:1])[B:4]1C → CC1C(O)(O)C[CH:3]=[O+:2][B-:4]1(C)[CH3:1] (rearrangement): broken C1-O2, C3-B4; formed C1-B4, O2-B4; barrier 62 ± 1 kcal/mol; reaction energy -13 ± 1 kcal/mol

CO[C@@H]1C[C:1](O)([OH:2])[C@@H:3](C)B1C → COC(C[C:1](O)=[O:2])B(C)[CH2:3]C (rearrangement): broken C1-C3, O2-H4; formed C3-H4; barrier 66 ± 1 kcal/mol; reaction energy -8 ± 1 kcal/mol

CO[C@H]1B(C)[C@H](C)[C:2](O)([OH:3])[CH2:1]1 → CO[C@@H](B(C)[C@H](C)[C:2](O)=[O:3])[CH3:1] (rearrangement): broken C1-C2, O3-H4; formed C1-H4; barrier 76 ± 1 kcal/mol; reaction energy -11 ± 1 kcal/mol


CC[C@H]1C[CH2:1][C@@H:2]([OH:3])C1(C)C → CCC(C[CH3:1])C(C)(C)[CH:2]=[O:3] (rearrangement): broken C1-C2, O3-H4; formed C1-H4; barrier 85 ± 1 kcal/mol; reaction energy 9 ± 1 kcal/mol

CC[C@H]1CC[C@@H:1]([OH:2])[C:3]1(C)C → CCC(CC[CH:1]=[O:2])[CH:3](C)C (rearrangement): broken C1-C3, O2-H4; formed C3-H4; barrier 85 ± 1 kcal/mol; reaction energy 10 ± 1 kcal/mol

CC[C@@H]1C(C)(C)[C@H:3](O)[CH2:2][CH2:1]1 → CCC(C(C)(C)[C:3](O)=[CH2:2])[CH3:1] (rearrangement): broken C1-C2, C3-H4; formed C1-H4; barrier 101 ± 2 kcal/mol; reaction energy 13 ± 1 kcal/mol